Calculated reactions (gas phase, electronic energies; relative to separate molecules; closed-shell steps only)

reactant: C1SCN1[C:2]#[N:1].CC(C)[CH2:4]N=[CH2:3]
product: CC(C)/[CH:4]=N/[CH2:3][C:2](N1CSC1)=[NH:1]
bonds: broken C4–H5; formed N1–H5, C2–C3
barrier: 31.5 ± 0.8 kcal/mol

reactant: C1SCN1[C:2]#[N:1].CC(C)[CH2:4]N=[CH2:3]
product: CC(C)/[CH:4]=N/[CH2:3]/[N:1]=[CH:2]/N1CSC1
bonds: broken C4–H5; formed N1–C3, C2–H5
barrier: 33.8 ± 0.8 kcal/mol


reactant: CCC(Br)(C(=[NH:1])[SH:2])C(C)C
product: CCC(Br)(C([NH2:1])=[S:2])C(C)C
bonds: broken S2–H3; formed N1–H3
barrier: 28.5 ± 0.7 kcal/mol

reactant: CC(C)[C:2](C(=N)S)([CH2:1]C)[Br:3]
product: CC(C)/[C:2](C(=N)S)=[CH:1]\C.[BrH:3]
bonds: broken C1–H4, C2–Br3; formed Br3–H4
barrier: 49.0 ± 0.7 kcal/mol

reactant: CC[C:1](C(=N)S)([Br:2])[CH:3](C)C
product: CC[C:1](C(=N)S)=[C:3](C)C.[BrH:2]
bonds: broken C1–Br2, C3–H4; formed Br2–H4
barrier: 52.2 ± 0.7 kcal/mol

reactant: CCC(Br)(C(C)C)[C:1](=[NH:2])[SH:3]
product: CCC(Br)(C(C)C)[C:1]#[N:2].[SH2:3]
bonds: broken C1–S3, N2–H4; formed S3–H4
barrier: 53.8 ± 0.7 kcal/mol

reactant: CC[C:1](Br)(C(C)C)[C:2](=N)[SH:3]
product: CC[CH:1](Br)C(C)C.N=[C:2]=[S:3]
bonds: broken C1–C2, S3–H4; formed C1–H4
barrier: 79.0 ± 0.7 kcal/mol


reactant: F[C:2]1(C(Cl)=[O:1])C[NH:4][CH2:3]1
product: F/[C:2](C[N:4]=[CH2:3])=C(\Cl)[OH:1]
bonds: broken C2–C3, N4–H5; formed O1–H5
barrier: 42.3 ± 0.6 kcal/mol

reactant: F[C:2]1(C(Cl)=[O:1])CN[CH2:3]1
product: F[C:2]1=C(Cl)[O:1][CH2:3]NC1
bonds: broken C2–C3; formed O1–C3
barrier: 51.0 ± 2.1 kcal/mol

reactant: O=C(Cl)[C:1]1([F:2])CN[CH2:3]1
product: O=C(Cl)[C:1]1=[CH:3]NC1.[FH:2]
bonds: broken C1–F2, C3–H4; formed F2–H4
barrier: 67.7 ± 0.6 kcal/mol

reactant: O=[C:1]([Cl:2])[C:3]1(F)CN[CH2:4]1
product: O=[C:1]1[C:3](F)([Cl:2])CN[CH2:4]1
bonds: broken C1–Cl2, C3–C4; formed C1–C4, Cl2–C3
barrier: 80.1 ± 0.6 kcal/mol

reactant: O=C(Cl)[C:1]1([F:2])C[NH:3][CH2:4]1
product: O=C(Cl)[C:1]1([CH2:4][F:2])C[NH:3]1
bonds: broken C1–F2, N3–C4; formed C1–N3, F2–C4
barrier: 81.0 ± 0.6 kcal/mol


reactant: N#Cc1cc[c:3]([CH:1](C(=O)CO)[OH:2])cc1
product: N#Cc1cc[cH:3]cc1.O=C(CO)[CH:1]=[O:2]
bonds: broken C1–C3, O2–H4; formed C3–H4
barrier: 97.1 ± 1.0 kcal/mol

reactant: N#Cc1ccc([CH:2]([C:1](=O)CO)[OH:3])cc1
product: N#Cc1ccc([CH:2]=[O:3])cc1.O=[CH:1]CO
bonds: broken C1–C2, O3–H4; formed C1–H4
barrier: 97.7 ± 1.0 kcal/mol


reactant: CCC1=C(N)[CH2:1][CH:2]1C
product: CC/C(C(N)=[CH2:1])=[CH:2]\C
bonds: broken C1–C2
barrier: 35.1 ± 0.6 kcal/mol

reactant: CCC1=C(N)[CH2:1][CH:2]1C
product: CC/C(C(N)=[CH2:1])=[CH:2]/C
bonds: broken C1–C2
barrier: 39.5 ± 0.6 kcal/mol

reactant: CCC1=[C:1]([NH2:2])[CH2:3]C1C
product: CCC(C(C)[CH3:3])=[C:1]=[NH:2]
bonds: broken C1–C3, N2–H4; formed C3–H4
barrier: 92.7 ± 0.6 kcal/mol


reactant: C[N:1]1[CH2:2][CH2:3][C:4](C)([SiH3:5])[O:6]1
product: C[C:4](=[CH2:3])[O:6][SiH3:5].C[N:1]=[CH2:2]
bonds: broken N1–O6, C2–C3, C4–Si5; formed Si5–O6
barrier: 42.3 ± 0.6 kcal/mol

reactant: CN1CC[C:1](C)([SiH3:2])[O:3]1
product: CN1CC[CH:1](C)[SiH2:2][O:3]1
bonds: broken C1–O3, Si2–H4; formed C1–H4, Si2–O3
barrier: 56.4 ± 0.6 kcal/mol